Isomers, calculated energies in kcal/mol (electronic energies, gas phase; best shapes found; from a machine-learned potential, ±0.5 kcal/mol)

O[C@@H]1CC[C@@H](F)C1 < O=CCCCCF < CCC(C=O)CF < O[C@@H]1CC[C@H]1CF
0.0, 8.8, 9.8, 21.2